Easiest reactions found, calculated (gas phase, no zero-point energy; relative to the pair in contact; products in contact)

From COCC(=O)F.[CH2-]C#N

| product | barrier (kcal/mol) | reaction energy (kcal/mol) | kind |
|---|---|---|---|
| CC#N.CO/C=C(\[O-])F | 7.3 ± 0.6 | -12.7 ± 0.7 | hydrogen transfer between molecules |
| CC#N.CO/C=C(/[O-])F | 8.4 ± 0.6 | -11.2 ± 0.7 | hydrogen transfer between molecules |
| CCC#N.O=C(F)C[O-] | 25.9 ± 0.6 | -22.8 ± 0.6 | substitution at carbon |
| CC#N.[CH2-]OCC(=O)F | 30.2 ± 0.6 | 28.3 ± 0.7 | hydrogen transfer between molecules |
| CC#N.[O-]C1(F)COC1 | 30.6 ± 0.7 | -6.1 ± 0.7 |  |

From CC#[O+].O=C(F)Cc1ccc(Cl)cc1

| product | barrier (kcal/mol) | reaction energy (kcal/mol) | kind |
|---|---|---|---|
| CC(=O)F.[O+]#CCc1ccc(Cl)cc1 | 13.5 ± 1.0 | -3.4 ± 1.0 | halogen transfer |
| CC1=[O+][C@@H]2C=C(Cl)[C@H]1C=C2CC(=O)F | 22.6 ± 1.0 | 17.1 ± 1.0 | [4+2] cycloaddition |
| CC(=O)OC(F)[CH+]c1ccc(Cl)cc1 | 32.0 ± 1.0 | 10.3 ± 1.0 | addition |

From CC#[O+].O=C(F)CC1CCC1

| product | barrier (kcal/mol) | reaction energy (kcal/mol) | kind |
|---|---|---|---|
| C=C=O.F.[O+]#CCC1CCC1 | 25.7 ± 0.8 | 20.6 ± 0.8 | loss of hydrogen fluoride |
| C=C=O.[OH+]=C(F)CC1CCC1 | 28.6 ± 0.8 | 19.0 ± 0.8 | hydrogen transfer between molecules |
| CC1=[O+]CCCC1CC(=O)F | 48.0 ± 0.8 | -35.2 ± 0.8 |  |

From C#CCCC(=O)F.C=C[O-]

| product | barrier (kcal/mol) | reaction energy (kcal/mol) | kind |
|---|---|---|---|
| C#CC/C=C(/[O-])F.C=CO | 6.8 ± 0.7 | 2.0 ± 0.7 | hydrogen transfer between molecules |
| [CH-]=C(CCC(=O)F)OC=C | 20.5 ± 0.7 | 17.9 ± 0.7 | addition |
| CC=O.[CH-]=C=CCC(=O)F | 24.8 ± 0.7 | 12.7 ± 0.7 | hydrogen transfer between molecules |
| C#CCCOC=C.[C-]#[O+].[F-] | 54.0 ± 0.7 | 20.1 ± 0.7 | loss of fluoride |

From CC(=O)[O-].O=C(F)CC1CC1

| product | barrier (kcal/mol) | reaction energy (kcal/mol) | kind |
|---|---|---|---|
| CC(=O)O.[O-]/C(F)=C/C1CC1 | 9.3 ± 0.8 | 6.5 ± 0.8 | hydrogen transfer between molecules |
| CC(=O)O.[O-]/C(F)=C\C1CC1 | 10.4 ± 0.8 | 9.1 ± 0.8 | hydrogen transfer between molecules |
| C1=CC1.C=C([O-])F.CC(=O)O | 69.1 ± 0.8 | 47.2 ± 0.8 | loss of acetic acid |
| [CH2-]C(COC(C)=O)CC(=O)F | 72.4 ± 2.1 | 40.1 ± 0.8 |  |
| [CH2-]CC(CC(=O)F)OC(C)=O | 79.3 ± 2.2 | 47.6 ± 0.8 |  |
| C=C([O-])F.CC(=O)OC1CC1 | 92.1 ± 0.8 | 26.4 ± 0.8 | substitution at carbon |

From O=C(F)Cc1ccc(F)cc1.O=[N+]=O

| product | barrier (kcal/mol) | reaction energy (kcal/mol) | kind |
|---|---|---|---|
| O=C(F)C[C@]12C=C[C@](F)(C=C1)O[N+]2=O | 9.2 ± 1.0 | 2.7 ± 1.0 | [4+2] cycloaddition |
| O=C(F)CC1=C[C@@H]2O[N+](=O)[C@H]1C=C2F | 17.2 ± 1.0 | 4.2 ± 1.0 | [4+2] cycloaddition |